Computed reactions and their energies (gas phase, electronic energies; products apart; closed-shell steps only)

C/C(Cl)=C/SC(=C=[NH:2])[OH:1]>>C/C(Cl)=C/SC(=C=[NH2+:2])[O-:1]
broken O1-H3; formed N2-H3
energy change +0.8 ± 0.7 kcal/mol

C/[C:1](Cl)=[CH:2]/S[C:3](O)=C=[NH:4]>>C[C@H:1](Cl)[C@H:2]1S[C@@:3]1(O)C#[N:4]
broken N4-H5; formed C1-H5, C2-C3
energy change -29.9 ± 0.6 kcal/mol

C/C(Cl)=C/[S:1][C:2](=C=N)[OH:3]>>C/C(Cl)=C/[SH:1].N=C=[C:2]=[O:3]
broken S1-C2, O3-H4; formed S1-H4
energy change +27.8 ± 0.6 kcal/mol

C/C(Cl)=C/S[C:1](O)=[C:2]=[NH:3]>>C/C(Cl)=C/S[C:1]1(O)[CH:2]=[N:3]1
broken N3-H4; formed C1-N3, C2-H4
energy change +8.9 ± 0.6 kcal/mol


CN=[C:1]=C(O)C1=C([CH3:2])COC1>>C/N=[CH:1]\C(O)=C1\COCC1=[CH2:2]
broken C2-H3; formed C1-H3
energy change -7.6 ± 0.8 kcal/mol

CN=[C:1]=C(O)C1=[C:2](C)COC1>>C/N=[C:1]1\C(O)=C2COC[C:2]21C
formed C1-C2
energy change +2.1 ± 0.8 kcal/mol

C[C:2]1=C(C(O)=C=N[CH3:1])COC1>>C[CH:2]1COC/C1=C(\O)[C]N=[CH2:1]
broken C1-H3; formed C2-H3
energy change +13.3 ± 0.8 kcal/mol

CN=C=C(O)C1=[C:1](C)[CH2:2][O:3][CH2:4]1>>CN=C=C(O)C([CH:1](C)[CH:2]=[O:3])=[CH2:4]
broken C2-H5, O3-C4; formed C1-H5
energy change -2.4 ± 0.8 kcal/mol


CC(C)(C)[C@H:1]1[O:2][C@H:3]2C[C@@H:4]12>>CC(C)(C)/[CH:1]=[CH:4]\C[CH:3]=[O:2]
broken C1-O2, C3-C4
energy change -27.4 ± 0.4 kcal/mol


C[C@H]1C[C@H](C)[C@H:2]2[CH2:1]C[C@@H]1[O:3]2>>C[C@H]1C[C@H](C)[CH:2]=[CH:1]C[C@@H]1[OH:3]
broken C1-H4, C2-O3; formed O3-H4
energy change +14.1 ± 0.4 kcal/mol

C[C@H]1C[C@H:1](C)[C@H:2]2O[C@@H]1C[CH2:3]2>>C[C@@H](C[CH2:1]C)[C@H]1C[CH:3]=[CH:2]O1
broken C1-C2, C3-H4; formed C1-H4
energy change +19.4 ± 0.4 kcal/mol

C[C@H]1C[C@H:1](C)[C@@H:3]2O[C@H]1C[CH2:2]2>>C[C@H]1C[C:1](C)=[CH:3]O[C@H]1C[CH3:2]
broken C1-H4, C2-C3; formed C2-H4
energy change +11.6 ± 0.4 kcal/mol


CN/C([S:3][N:2](C)[CH2:1]C)=[C:4](\C)F>>C/[CH:1]=[N:2]/C.CNC(=[S:3])[CH:4](C)F
broken C1-H5, N2-S3; formed C4-H5
energy change -16.8 ± 0.8 kcal/mol


CC(C)C(F)[C:1](C)(C)[S:2]C[NH2:3]>>CC(C)C(F)[C:1](C)(C)[NH2+:3]C[S-:2]
broken C1-S2; formed C1-N3
energy change +20.5 ± 0.8 kcal/mol

CC(C)[CH:1](F)[C:2](C)(C)[S:3]CN>>CC(C)[C:1](F)=[C:2](C)C.NC[SH:3]
broken C1-H4, C2-S3; formed S3-H4
energy change +16.2 ± 0.8 kcal/mol